Computed reactions and barriers (gas phase, electronic energies; reactants and products apart; from a machine-learned potential)

CC(C)O[B:3](C)[PH:2][CH3:1] → CC(C)O[B:3](C)[CH2:1][PH2:2] (rearrangement): broken C1-H4, P2-B3; formed C1-B3, P2-H4; Ea = 214 ± 2 kJ/mol, energy change 1 ± 2 kJ/mol

CPB(C)[O:1][CH:2](C)[CH3:3] → CPB(C)[OH:1].C[CH:2]=[CH2:3] (loss of propene): broken O1-C2, C3-H4; formed O1-H4; Ea = 279 ± 2 kJ/mol, energy change 75 ± 2 kJ/mol


CSC(/C=C(/C)[NH2:2])=[CH:1]/C → CS/C(=C/C(C)=[NH:2])[CH2:1]C ([1,5] hydrogen shift): broken N2-H3; formed C1-H3; Ea = 120 ± 3 kJ/mol, energy change -2 ± 3 kJ/mol

CSC(/C=[C:2](/C)N)=C/[CH3:1] → CS/C(C=[CH2:1])=C/[CH:2](C)N ([1,5] hydrogen shift): broken C1-H3; formed C2-H3; Ea = 209 ± 3 kJ/mol, energy change 46 ± 3 kJ/mol

C/C=[C:1](\C=C(\C)[NH2:2])[S:3]C → CC=[C:1]=CC(C)=[NH:2].C[SH:3] (loss of methanethiol): broken C1-S3, N2-H4; formed S3-H4; Ea = 213 ± 3 kJ/mol, energy change 146 ± 3 kJ/mol

C/C=C(S[CH3:3])\[CH:1]=[C:2](\C)N → C/C=C1/S[CH2:3][C:2](C)(N)[CH2:1]1 (rearrangement): broken C3-H4; formed C1-H4, C2-C3; Ea = 289 ± 3 kJ/mol, energy change -53 ± 3 kJ/mol

C/C(N)=C/C(S[CH3:2])=[CH:1]\C → C/C(N)=C/[C-]([S+]=[CH2:2])[CH2:1]C ([1,4] hydrogen shift): broken C2-H3; formed C1-H3; Ea = 296 ± 9 kJ/mol, energy change 128 ± 3 kJ/mol


C#COC=[C:4]=[CH2:5].O[C@:3]12N[C@H:2]1C2=[CH2:1] → C#CO/C=[C:4]1\[CH:2]2N[C:3](O)=C2[CH2:1][CH2:5]1 (two become one): broken C2-C3; formed C1-C5, C2-C4; Ea = 97 ± 4 kJ/mol, energy change -357 ± 4 kJ/mol


OC[C@H:1]1N[C@@H:2]1F → OC/[CH:1]=[NH+]/[CH-:2]F (ring opening): broken C1-C2; Ea = 194 ± 2 kJ/mol, energy change 126 ± 2 kJ/mol

OC[C@H]1[NH:1][C@@H:2]1[F:3] → OCC1[N:1]=[CH:2]1.[FH:3] (loss of hydrogen fluoride): broken N1-H4, C2-F3; formed F3-H4; Ea = 255 ± 2 kJ/mol, energy change 94 ± 2 kJ/mol